Calculated reactions (gas phase, electronic energies; products apart; ±1.5 kJ/mol)

CCC(=C=C=[C:1]=O)[CH2:2]O → CC/C(C#C[CH:1]=O)=[CH:2]\O ([1,5] hydrogen shift): broken C2-H3; formed C1-H3; activation energy 221 kJ/mol, energy change -39 kJ/mol

CCC(=C=C=[C:1]=O)[CH2:2][OH:3] → CCC(C#C[C:1](=O)[OH:3])=[CH2:2] ([1,5] shift of a group): broken C2-O3; formed C1-O3; activation energy 243 kJ/mol, energy change -117 kJ/mol

CC[C:1](=C=C=C=O)[CH2:2][OH:3] → CC[CH:1]=C=C=C=O.[CH2:2]=[O:3] (loss of formaldehyde): broken C1-C2, O3-H4; formed C1-H4; activation energy 275 kJ/mol, energy change +86 kJ/mol

CC[C:1](=C=C=[C:2]=O)C[OH:3] → CC[CH:1]1C#C[C:2](=O)[O:3]C1 (rearrangement): broken O3-H4; formed C1-H4, C2-O3; activation energy 327 kJ/mol, energy change +30 kJ/mol